Computed barriers for different R in [R]CC(O)[Si](C)(C)C (gas phase, no zero-point energy; closed-shell steps only; lowest routes found; from a machine-learned potential)

R = dihydroxyboryl: C[Si](C)(C)C(O)CB(O)O → CB(O)O.C[Si](C)(C)C=O

barrier, kcal/mol
C[Si](C)(C)[C@H](O)C[C@H]1CO1 → CC1CO1.C[Si](C)(C)C=O: 86.9 ± 2.1
C#CCC(O)[Si](C)(C)C → C#CC.C[Si](C)(C)C=O: 91.9 ± 0.6
C[Si](C)(C)C(O)CC1CC1 → CC1CC1.C[Si](C)(C)C=O: 91.4 ± 0.7
C[Si](C)(C)C(O)CCF → CCF.C[Si](C)(C)C=O: 92.8 ± 0.6
C[Si](C)(C)C(O)CF → CF.C[Si](C)(C)C=O: 87.3 ± 0.6
CCCC(O)[Si](C)(C)C → CCC.C[Si](C)(C)C=O: 89.6 ± 0.6
C[Si](C)(C)C(O)C[SiH3] → C[SiH3].C[Si](C)(C)C=O: 87.4 ± 0.6
C=CCCC(O)[Si](C)(C)C → C=CCC.C[Si](C)(C)C=O: 91.2 ± 0.7
C[Si](C)(C)C(O)Cc1ccc(Cl)cc1 → C[Si](C)(C)C=O.Cc1ccc(Cl)cc1: 90.3 ± 1.0
CC(O)[Si](C)(C)C → C.C[Si](C)(C)C=O: 86.7 ± 2.1
COCCC(O)[Si](C)(C)C → CCOC.C[Si](C)(C)C=O: 93.9 ± 0.7
C[Si](C)(C)C(O)Cc1cccs1 → C[Si](C)(C)C=O.Cc1cccs1: 91.6 ± 0.9
C[Si](C)(C)C(O)CCN → CCN.C[Si](C)(C)C=O: 92.2 ± 0.6
C[Si](C)(C)C(O)CCCl → CCCl.C[Si](C)(C)C=O: 92.7 ± 0.7
C[Si](C)(C)C(O)CN → CN.C[Si](C)(C)C=O: 101.3 ± 0.6
C[Si](C)(C)C(O)CC(F)F → CC(F)F.C[Si](C)(C)C=O: 93.5 ± 0.7
C[Si](C)(C)C(O)CCC#N → CCC#N.C[Si](C)(C)C=O: 95.6 ± 0.7
CC#CCC(O)[Si](C)(C)C → CC#CC.C[Si](C)(C)C=O: 91.9 ± 0.7
CCC(O)[Si](C)(C)C → CC.C[Si](C)(C)C=O: 90.4 ± 0.6
C#CCCC(O)[Si](C)(C)C → C#CCC.C[Si](C)(C)C=O: 92.3 ± 0.7
C=CCC(O)[Si](C)(C)C → C=CC.C[Si](C)(C)C=O: 45.6 ± 0.6
C[Si](C)(C)C(O)Cc1ccco1 → C[Si](C)(C)C=O.Cc1ccco1: 91.0 ± 0.9
C[Si](C)(C)C(O)CCCO → CCCO.C[Si](C)(C)C=O: 92.1 ± 0.7
C[Si](C)(C)C(O)CC(F)(F)F → CC(F)(F)F.C[Si](C)(C)C=O: 94.8 ± 0.8
C[Si](C)(C)C(O)CB(O)O → CB(O)O.C[Si](C)(C)C=O: 89.8 ± 0.7
CP(C)CC(O)[Si](C)(C)C → CP(C)C.C[Si](C)(C)C=O: 87.0 ± 0.7
C[Si](C)(C)C(O)CC=O → CC=O.C[Si](C)(C)C=O: 91.7 ± 0.6
C[Si](C)(C)C(O)CBr → CBr.C[Si](C)(C)C=O: 96.3 ± 0.6
CC(=O)CC(O)[Si](C)(C)C → CC(C)=O.C[Si](C)(C)C=O: 91.8 ± 0.7
C[Si](C)(C)C(O)CC#N → CC#N.C[Si](C)(C)C=O: 92.7 ± 0.6
C[Si](C)(C)C(O)CS → CS.C[Si](C)(C)C=O: 93.4 ± 0.6
C[Si](C)(C)C(O)CCO → CCO.C[Si](C)(C)C=O: 92.9 ± 0.7
C[Si](C)(C)C(O)CCC(=O)O → CCC(=O)O.C[Si](C)(C)C=O: 92.9 ± 0.8
C[Si](C)(C)C(O)Cc1ccncc1 → C[Si](C)(C)C=O.Cc1ccncc1: 92.1 ± 0.9
C[Si](C)(C)C(O)Cc1ccc(F)cc1 → C[Si](C)(C)C=O.Cc1ccc(F)cc1: 90.5 ± 1.0